Computed reactions, easiest found (electronic energies, gas phase; products apart; ±0.015 eV)

reactant: OBCCO
product: C=C.OBO
barrier: 1.35 eV
reaction energy: -0.60 eV

reactant: OBCCO
product: B1CCO1.O
barrier: 1.58 eV
reaction energy: +1.14 eV

reactant: OBCCO
product: OB1CCO1.[H][H]
barrier: 2.05 eV
reaction energy: -0.04 eV

reactant: OBCCO
product: BO.C=CO
barrier: 2.10 eV
reaction energy: +1.41 eV

reactant: OBCCO
product: C=CBO.O
barrier: 2.61 eV
reaction energy: +0.52 eV

reactant: OBCCO
product: O=BCCO.[H][H]
barrier: 2.70 eV
reaction energy: +0.71 eV

reactant: OBCCO
product: CCOBO
barrier: 3.08 eV
reaction energy: -1.32 eV

reactant: OBCCO
product: O=CCBO.[H][H]
barrier: 4.04 eV
reaction energy: +1.10 eV